[R]CC#N with N,N-dimethylvinylamine (addition): computed barriers against R (electronic energies, gas phase; relative to separate molecules; lowest routes found; ±0.03 eV)

R = aminomethyl: C=CN(C)C.N#CCCN → CC(N=C=CCN)N(C)C

R,barrier / eV,reaction energy / eV
mercapto,1.21,0.18
methylthio,1.22,0.18
difluoromethyl,1.22,0.19
fluoromethyl,1.32,0.24
aminomethyl,1.48,0.34
propargyl,1.50,0.36
hydroxy,1.50,0.40
H,1.51,0.36
fluoro,1.53,0.43
isopropyl,1.57,0.37
dimethylamino,1.58,0.42